Ring closure (ring of 4), calculated barrier and reaction energy (gas phase, electronic energies; closed-shell steps only; machine-learned potential)

barrier, reaction energy in kcal/mol
C=CC(=C=C(C=C)N=O)CO>>C=C/C(CO)=C1/CC=C1N=O  36 ± 1  -5 ± 2
C=C=CC(=C)COC>>C=C1C=C(COC)C1  39 ± 1  -3 ± 1
C=C/C(OC)=C(\F)OC>>COC1=CCC1(F)OC  43 ± 1  -2 ± 1
C=C(/C(=N/C)N(C)C)C(O)O>>CN(C)C1=C(C(O)O)CN1C  46 ± 1  17 ± 1
C=NC1=CON1>>C1N=C2NOC12  52 ± 1  37 ± 1
C=C([SiH3])/C=C(\O)CN>>NCC1(O)C=C([SiH3])C1  57 ± 1  13 ± 1